[1,3] hydrogen shift: 10 computed examples (gas phase, electronic energies; closed-shell steps only; machine-learned potential)

(reaction energy, barrier; kcal/mol)
C/N=N/C=C(/C)Br → CNN=C=C(C)Br: 14.3 ± 0.5, 62.4 ± 0.5
CC[C@H](C)[C@H](N)[C@@H](C)Br → CC[C@H](C)[C@H]([NH3+])[C-](C)Br: 67.2 ± 0.6, 68.2 ± 0.6
CCN(CC)CCOCBr → CC[NH+](CC)C[CH-]OCBr: 51.9 ± 0.7, 64.3 ± 0.7
N/C=C/Br → [NH3+]/C=[C-]/Br: 59.5 ± 0.3, 66.3 ± 0.3
Br/C=C/c1cccs1 → BrC=C=C1CC=CS1: 34.0 ± 0.6, 97.3 ± 0.6
C=C(C)NC(=C)N(C)C → C=C(N=C(C)C)N(C)C: -4.1 ± 0.6, 61.0 ± 0.6
C/C(O)=C/N(C)C(=S)CN → CC(=O)CN(C)C(=S)CN: -8.0 ± 0.7, 70.1 ± 0.7
C=C=C(O)C(C)SC → C=CC(=O)C(C)SC: -27.1 ± 0.6, 45.7 ± 0.6
COC(C#N)C(=O)S → COC(C#N)C(O)=S: 3.7 ± 0.6, 33.7 ± 0.6
CCSN(CC)CC(=N)Br → CCSN(/C=C(/N)Br)CC: 6.8 ± 0.7, 86.2 ± 0.7